Computed barriers for different R in [R]CC(Br)CO (loss of water) (gas phase, electronic energies; products apart; closed-shell steps only; lowest routes found; from a machine-learned potential)

R = cyclopropyl: OCC(Br)CC1CC1 → C=C(Br)CC1CC1.O

barrier, reaction energy (kJ/mol)
fluoro: 300 ± 2, +62 ± 2
acetoxy: 306 ± 3, +63 ± 3
phenoxy: 308 ± 4, +62 ± 4
tert-butyl: 312 ± 3, +53 ± 3
cyclopropyl: 314 ± 2, +57 ± 2
H: 316 ± 1, +58 ± 1